Ring closure (ring of 6): 5 computed examples (electronic energies, gas phase; closed-shell steps only; machine-learned potential, ±3 kJ/mol)

(reaction energy, barrier; kJ/mol)
- C/C=N\C=C=C=NCC → CCN1C#CC=NC1C: 87, 136
- C#C/C(Cl)=C(/S)C=O → SC1=COC=C=C1Cl: 78, 130
- O=C=C/C=C\C1=NC1 → O=C1C=CC=C2CN12: -69, 16
- C=C=C=C(C#CC)NO → CC1=C=C(NO)C#CC1: 117, 169
- C#C/C(Cl)=N\C(C)N=C → C=[N+]1C=C=C(Cl)[N-]C1C: 100, 131